Calculated reactions, lowest barriers found (gas phase, electronic energies; relative to separate molecules; products apart, ions in contact; closed-shell steps only; from a machine-learned potential)

Start: N=NCN.O=c1cnos1

| product | barrier (kJ/mol) | reaction energy (kJ/mol) |
|---|---|---|
| N#CC(O)=S=O.N=NCN | 116 ± 3 | -22 ± 3 |
| C=N.N#N.OC1=CNOS1 | 163 ± 3 | -31 ± 3 |
| N/C=N/NC1(O)C=NOS1 | 170 ± 3 | -47 ± 3 |

Start: CCCC1CN=C1CC

| product | barrier (kJ/mol) | reaction energy (kJ/mol) |
|---|---|---|
| C=N/C(=C/CCC)CC | 152 ± 3 | 1 ± 3 |
| C=CCCC.CCC#N | 233 ± 9 | -4 ± 3 |
| C=CC.CCC1=CCN1 | 269 ± 3 | 147 ± 3 |

Start: CC(CBr)OP

| product | barrier (kJ/mol) | reaction energy (kJ/mol) |
|---|---|---|
| CC(Br)COP | 242 ± 2 | 5 ± 2 |
| Br.C=C(C)OP | 262 ± 2 | 77 ± 2 |
| C/C=C\Br.OP | 279 ± 2 | 75 ± 2 |
| C=CCBr.OP | 280 ± 2 | 79 ± 2 |
| CCC(Br)OP | 286 ± 2 | -5 ± 2 |
| C.[PH-]/[O+]=C/CBr | 346 ± 2 | 218 ± 9 |
| BrCC1CPO1.[H][H] | 392 ± 2 | 122 ± 2 |

Start: CNNCC(=S)Cl

| product | barrier (kJ/mol) | reaction energy (kJ/mol) |
|---|---|---|
| CN1NCC1=S.Cl | 105 ± 2 | 20 ± 2 |
| C[N-]NCC(=[SH+])Cl | 155 ± 9 | 154 ± 9 |
| C/N=[NH+]/CC([S-])Cl | 163 ± 2 | 129 ± 9 |
| C[NH2+]N/C=C(\[S-])Cl | 170 ± 2 | 41 ± 2 |
| CNNC=C=S.Cl | 218 ± 2 | 104 ± 2 |
| CNN/C=C(/S)Cl | 238 ± 2 | -3 ± 2 |

Start: C/C(=C(\O)C=N)C(N)(O)S

| product | barrier (kJ/mol) | reaction energy (kJ/mol) |
|---|---|---|
| C/C(=C(\O)C=N)C([NH3+])(O)[S-] | 123 ± 3 | 48 ± 3 |
| C/C(C(O)=S)=C(\O)C=N.N | 138 ± 3 | -22 ± 3 |
| CC1=C(O)[C@H](N)[NH2+][C@]1(O)[S-] | 160 ± 3 | -5 ± 3 |
| C/C(C(N)=S)=C(\O)C=N.O | 163 ± 3 | -37 ± 3 |
| C[C@H](C(O)=S)[C@](N)(O)C=N | 229 ± 9 | -44 ± 3 |
| C/C(C(=O)C=N)=C(/N)S.O | 264 ± 3 | -2 ± 3 |
| C/C(C(=O)C=N)=C(\O)S.N | 268 ± 3 | 23 ± 3 |

Start: CC[C@]1(C)C(N)=C(C)C[C@H]1C

| product | barrier (kJ/mol) | reaction energy (kJ/mol) |
|---|---|---|
| CC[C@@]1(C)[C@H](C)[C@H]2[C@H](C)[C@]21N | 355 ± 3 | 141 ± 3 |
| C=CC(C)(CC)C(N)=C(C)C | 473 ± 3 | 114 ± 3 |

Start: CC(=O)OC/N=C(/[O-])F

| product | barrier (kJ/mol) | reaction energy (kJ/mol) |
|---|---|---|
| CC([O-])(F)OCN=C=O | 64 ± 3 | 54 ± 3 |

Start: C/C(P)=C/C=O.O=C=CC1CS1

| product | barrier (kJ/mol) | reaction energy (kJ/mol) |
|---|---|---|
| C[C@]1(P)C=CO[C@H]([C@@H]2CS2)C1=O | 150 ± 4 | -121 ± 4 |
| C/C(P)=C/C(O)C(=O)/C=C1\CS1 | 199 ± 4 | -45 ± 4 |

Start: C[C@H]1NN=C[C@H](N)[C@@H]1C=O

| product | barrier (kJ/mol) | reaction energy (kJ/mol) |
|---|---|---|
| C[C@H]1NN=C[C@@H]2N[C@@H](O)[C@H]12 | 209 ± 3 | 49 ± 3 |
| C[C@H]1[NH2+]N=C[C@H](N)/C1=C\[O-] | 239 ± 3 | 169 ± 3 |
| C[C@H]1NN[C][C@H](N)[C@@H]1C=O | 338 ± 3 | 171 ± 3 |

Start: N#Cc1ccc(CC(=N)[O-])cc1

| product | barrier (kJ/mol) | reaction energy (kJ/mol) |
|---|---|---|
| N#Cc1c[c-]c(CC(N)=O)cc1 | 89 ± 4 | 84 ± 4 |
| N#C[C-]1C=CC2(C=C1)CC(=O)N2 | 102 ± 4 | 95 ± 4 |
| N#CC1=CC2NC(=O)CC2=C[CH-]1 | 115 ± 4 | 98 ± 4 |
| N=C=O.[CH2-]c1ccc(C#N)cc1 | 125 ± 4 | 66 ± 4 |
| N#Cc1ccc(/C=C(\N)[O-])cc1 | 170 ± 4 | -21 ± 4 |
| N#CC1=C[CH-]C2=CC1NC(=O)C2 | 248 ± 4 | 235 ± 4 |
| N#CC12C=C[C-](C=C1)CC(=O)N2 | 297 ± 4 | 278 ± 4 |

Start: FC12CCON1C=CS2

| product | barrier (kJ/mol) | reaction energy (kJ/mol) |
|---|---|---|
| F[C@]12CCO[C@H](C=N1)S2 | 123 ± 9 | -123 ± 3 |
| O=CCC1(F)N=CCS1 | 136 ± 9 | -159 ± 3 |
| O=CC/C(F)=N\CC=S | 181 ± 9 | -75 ± 3 |

Start: CS[C@H](O)[C@@H](N)F

| product | barrier (kJ/mol) | reaction energy (kJ/mol) |
|---|---|---|
| CS/C(O)=C/N.F | 187 ± 2 | 54 ± 2 |
| CSC(O)C=N.F | 188 ± 2 | 74 ± 2 |
| CS.NC(F)C=O | 224 ± 2 | 75 ± 2 |
| CS/C(O)=C\N.F | 306 ± 2 | 64 ± 2 |
| CS/C=C(/N)F.O | 315 ± 2 | 65 ± 2 |